Calculated reactions, lowest barriers found (electronic energies, gas phase; relative to separate molecules; ±4 kJ/mol)

N#CC1CN=N1.NC1(CO)CN1

| product | barrier (kJ/mol) | reaction energy (kJ/mol) |
|---|---|---|
| N=C(OC[C@@]1(N)CN1)[C@H]1CN=N1 | 212 | -51 |